Easiest reactions found, calculated (gas phase, electronic energies; products apart; closed-shell steps only)

# CC1=COC(N)(O)CO1

| product | barrier (kJ/mol) | reaction energy (kJ/mol) | kind |
|---|---|---|---|
| C/C(=C/O)OCC(N)=O | 143 ± 3 | -15 ± 3 |  |
| CC(C=O)OCC(N)=O | 152 ± 3 | -36 ± 3 |  |
| CC1=COC(=O)CO1.N | 183 ± 3 | 22 ± 3 | loss of ammonia |
| C/C(=C/O)OCC(=N)O | 185 ± 3 | 35 ± 3 |  |
| CC(C=O)OCC(=N)O | 187 ± 3 | 16 ± 3 |  |
| CC1=COC(=N)CO1.O | 242 ± 3 | 57 ± 3 | loss of water |

# C[SiH2]C(C)(CO)C(=N)N

| product | barrier (kJ/mol) | reaction energy (kJ/mol) | kind |
|---|---|---|---|
| C[SiH2]OCC(C)=C(N)N | 91 ± 3 | -48 ± 3 |  |
| C[SiH2]C(C)(C#N)CO.N | 279 ± 3 | 47 ± 3 | loss of ammonia |

# CB[C@H](C)[C@](C)(N)S

| product | barrier (kJ/mol) | reaction energy (kJ/mol) | kind |
|---|---|---|---|
| CB[C@H](C)[C@](C)([NH3+])[S-] | 136 ± 2 | 92 ± 2 | [1,3] hydrogen shift |
| CBCC(N)(S)CC | 326 ± 2 | 2 ± 2 |  |

# ClCSCC1=CCC1Br

| product | barrier (kJ/mol) | reaction energy (kJ/mol) | kind |
|---|---|---|---|
| C=C/C(=C/Br)CSCCl | 144 ± 3 | -27 ± 3 | ring opening |
| C=C1CCC1Br.S=CCl | 176 ± 3 | 92 ± 3 |  |
| C=C1[C@@H](Br)C[C@H]1Cl.C=S | 224 ± 3 | 102 ± 3 |  |
| Br.ClCSCC1=CC=C1 | 273 ± 3 | 243 ± 3 | loss of hydrogen bromide |
| Cl[C@H]1SC[C@@]12CC[C@H]2Br | 371 ± 3 | -32 ± 3 |  |

# CC1=C(F)OC(C)OC1

| product | barrier (kJ/mol) | reaction energy (kJ/mol) | kind |
|---|---|---|---|
| C=C(C)C(=O)F.CC=O | 114 ± 3 | -2 ± 3 | retro-[4+2] cycloaddition |
| C=CO/C(F)=C(/C)CO | 320 ± 3 | 96 ± 3 |  |

# CCSC(CC)SC

| product | barrier (kJ/mol) | reaction energy (kJ/mol) | kind |
|---|---|---|---|
| C/C=C\SC.CCS | 296 ± 9 | 92 ± 2 |  |